Isomers by computed energy, kcal/mol (electronic energies, gas phase; best shapes found; machine-learned potential, ±0.6 kcal/mol)

C/C(C=C=O)=C\Br < CC(=C=C=O)CBr < CC(O)=C=C=CBr < C/C(C#CO)=C\Br
0.0, 13.8, 28.7, 31.4

---

CCC(=O)c1ccccn1 < C#C/C(=N\C=C)C(=O)CC < CCC(=O)C1=C=CCC=N1 < CCC(=O)C1=NCCC#C1
0.0, 67.8, 77.7, 92.6

---

C=C(C)COC(P)C#N < C=C(C)C(O)C(=N)C=P < C=C(C)[C@H]1O[C@H](P)C1=N
0.0, 0.2, 11.9

---

C=C(C)CC(C)C(O)=S < CC1(C)CC1(C)C(=O)S < C=C(C)C/C(C)=C(\O)S
0.0, 0.9, 12.7

---

C[C@H]1SB1[C@H](C)O < CC1[BH-]2[S+]1C2(C)O < CB(CO)C(C)=S < CC1=[S+][BH-]1C(C)O < CC1=[O+]C(C)[BH-]1S < C=C(S)BC(C)O < CC1=[B-](C(C)O)[SH+]1 < C[BH-](C#[S+])C(C)O
0.0, 7.0, 9.6, 17.4, 18.4, 23.3, 32.1, 32.4

---

C=C1C=[N+](C(C)(C)C)CC1 < C#CCC[N+](=C)C(C)(C)C < C#CC(C)[N+](=C)C(C)(C)C < C#CCC[N+](=C)CC(C)C < C=C1CC1[N+](=C)C(C)(C)C
0.0, 44.3, 46.7, 48.3, 50.9

---

N#COc1cocn1 < N#COC1=CC(=O)N1 < N#COC1=NC1C=O < N#COC#[N+]/C=C/[O-] < N#COC1=NCO[C]1 < N#COC1=N[C@H]2O[C@@H]12
0.0, 22.4, 43.2, 49.5, 50.7, 62.3

---

C[C@H]1[C@@H]2[C@@H](N)CN[C@@]21C < C=C1[C@@H]([C@@H](N)CN)[C@@H]1C < C[C-]1[C@@H]2[C@@H](N)C[NH2+][C@]12C < C[C@H]1[C-]2[C@@H]([NH3+])CN[C@@]21C
0.0, 19.3, 63.3, 67.9

---

CC[C@H]1CNO[C@@H]1N < CC1CCNOCN1 < C/C=C/CNOCN
0.0, 5.0, 17.8

---

C[C@]1(C=O)CCNC[C@H]1F < C[C@@H](F)[C@@](C)(C=O)CC=N < C=NCC(F)C(C)(C)C=O < C=C[C@](C)(C=O)[C@H](F)CN
0.0, 9.5, 16.3, 17.1